Calculated barriers (electronic energies, gas phase; relative to separate molecules; closed-shell steps only)

Reactions of CC(=N)C(F)CN
- C/C(N)=C\F.C=N: activation energy 48 ± 1 kcal/mol
- C/C(N)=C/F.C=N: activation energy 49 ± 1 kcal/mol
- CC(=N)/C=C/N.F: activation energy 63 ± 1 kcal/mol  (loss of hydrogen fluoride)
- C/C(N)=C(\F)CN: activation energy 69 ± 1 kcal/mol  ([1,3] hydrogen shift)
- CC#N.F.[CH-]1C[NH2+]1: activation energy 92 ± 1 kcal/mol
- C.N#CC(F)CN: activation energy 101 ± 1 kcal/mol  (loss of methane)
- C=N.CC(=N)CF: activation energy 108 ± 1 kcal/mol

Reactions of C1CC2=C(CS1)C2
- C=C1CC1=C.C=S: activation energy 42 ± 1 kcal/mol  (retro-[4+2] cycloaddition)
- C=C1CC1CC=S: activation energy 63 ± 1 kcal/mol
- C=C1C/C1=C/CS: activation energy 66 ± 1 kcal/mol

Reactions of c1ccc(CCSSCc2ccco2)cc1
- S=CCc1ccccc1.SCc1ccco1: activation energy 75 ± 1 kcal/mol
- O=C/C=C\C=C/SSCCc1ccccc1: activation energy 83 ± 1 kcal/mol

Reactions of NC1=N[Si](N)(S)NC1
- NC1=N[Si](N)([S-])[NH2+]C1: activation energy 27 ± 1 kcal/mol  ([1,3] hydrogen shift)
- NC1=[NH+][Si](N)([S-])NC1: activation energy 29 ± 1 kcal/mol  ([1,3] hydrogen shift)
- N=C1CN[Si](N)(S)N1: activation energy 48 ± 1 kcal/mol  ([1,3] hydrogen shift)
- CN[Si](N)(S)N=C=N: activation energy 91 ± 1 kcal/mol

Reactions of C[C@@]1(O)[C@H](O)[C@@]1([SiH3])CBr
- CC(=O)[C@H](O)[C@@H]([SiH3])CBr: activation energy 46 ± 1 kcal/mol
- CC1(O)C=C1CBr.O[SiH3]: activation energy 48 ± 1 kcal/mol
- C[C@@](O)(C=O)[C@H]([SiH3])CBr: activation energy 55 ± 2 kcal/mol
- C=C1[C@H](O)[C@@]1([SiH3])CBr.O: activation energy 78 ± 1 kcal/mol  (loss of water)

Reactions of CC(N)C(=C=O)N=C=O
- CC(N)C1=NC(=O)C1=O: activation energy 41 ± 1 kcal/mol  (ring closure (ring of 4))
- CC1NC(O)=NC1=C=O: activation energy 48 ± 1 kcal/mol
- CC=N.O=C=NC#CO: activation energy 49 ± 1 kcal/mol
- CC=N.O=C=CN=C=O: activation energy 59 ± 1 kcal/mol
- CC1NC(O)=C1N=C=O: activation energy 60 ± 1 kcal/mol
- CC1NC(=O)N=C1C=O: activation energy 65 ± 1 kcal/mol
- CC1NC(=O)NC1=C=O: activation energy 67 ± 1 kcal/mol

Reactions of CCO[SiH2]O.COC/C=C/N
- CCO[SiH2]OC(CN)COC: activation energy 57 ± 1 kcal/mol  (addition)
- CCC([C]N)COC.O[SiH2]O: activation energy 76 ± 1 kcal/mol

Reactions of C=COC(C)(O)C(=N)CC
- CC=O.CCC(=N)C(C)=O: activation energy 40 ± 1 kcal/mol  (loss of acetaldehyde)
- CC/C(NCC=O)=C(\C)O: activation energy 45 ± 1 kcal/mol  ([3,3] sigmatropic shift)
- C=C(O)C(=N)CC.CC=O: activation energy 46 ± 1 kcal/mol  (loss of acetaldehyde)
- C=CO.CCC(=N)C(C)=O: activation energy 49 ± 1 kcal/mol
- C/C=C1\N[C@@H](C)O[C@]1(C)O: activation energy 53 ± 1 kcal/mol
- C.C=COC(=O)C(=N)CC: activation energy 91 ± 1 kcal/mol  (loss of methane)
- C=COC(C)(O)/C(N)=C\C: activation energy 93 ± 1 kcal/mol  ([1,3] hydrogen shift)

Reactions of CSC1(C=O)CN1
- C=[NH+]/C(=C/[O-])SC: activation energy 33 ± 1 kcal/mol  (ring opening)
- CSC(=C=O)CN: activation energy 53 ± 2 kcal/mol
- CSC(C=N)C=O: activation energy 53 ± 1 kcal/mol
- CS.O=CC1=NC1: activation energy 65 ± 1 kcal/mol  (loss of methanethiol)
- [CH]N/C(=C\O)SC: activation energy 69 ± 1 kcal/mol
- CNCC(=S)C=O: activation energy 72 ± 1 kcal/mol

Reactions of C=NC1N=C[BH-]1/[S+]=C(\S)C(=C)Cl
- C=C(Cl)C(=S)S.C=NC1[BH-]2C=[N+]21: activation energy 20 ± 1 kcal/mol

Reactions of C=CCCSSCC(N)=O
- C=CCCSSCC(=N)O: activation energy 49 ± 1 kcal/mol  ([1,3] hydrogen shift)
- C=CCCS.NC(=O)C=S: activation energy 62 ± 1 kcal/mol
- C=CCCSSC=C=O.N: activation energy 74 ± 1 kcal/mol  (loss of ammonia)
- C=CCC=S.NC(=O)CS: activation energy 75 ± 1 kcal/mol
- C=CCCSSC.N=C=O: activation energy 86 ± 1 kcal/mol  (loss of isocyanic acid)
- NC(=O)C1CCSSCC1: activation energy 103 ± 1 kcal/mol

Reactions of CC12CCN1C=N2
- CC1=NC=NCC1: activation energy 28 ± 1 kcal/mol  (ring opening)
- C#N.CC1=NCC1: activation energy 53 ± 2 kcal/mol  (retro-[2+2] cycloaddition)
- C=CC1(C)N=CN1: activation energy 58 ± 1 kcal/mol